Reactions found by calculation (gas phase, no zero-point energy; products apart; closed-shell steps only; ±0.6 kcal/mol)

reactant: CC(C)[Si:1](C#N)([CH3:2])[Cl:3]
product: CC(C)[Si:1](C#N)=[CH2:2].[ClH:3]
bonds: broken Si1–Cl3, C2–H4; formed Cl3–H4
reaction energy: 81.0 kcal/mol
barrier: 84.5 kcal/mol

reactant: CC([Si](C)(Cl)C#[N:2])[CH3:1]
product: C[C@@H]1[Si@](C)(Cl)[C][NH:2][CH2:1]1
bonds: broken C1–H3; formed C1–N2, N2–H3
reaction energy: 52.9 kcal/mol
barrier: 94.8 kcal/mol

reactant: CC([Si](C)(Cl)C#[N:2])[CH3:1]
product: C[C@H]1[Si@](C)(Cl)[C][NH:2][CH2:1]1
bonds: broken C1–H3; formed C1–N2, N2–H3
reaction energy: 52.8 kcal/mol
barrier: 95.1 kcal/mol

reactant: CC([Si](C)(Cl)[C:2]#[N:3])[CH3:1]
product: C[C@H]1[Si@@](C)(Cl)[C:2](=[NH:3])[CH2:1]1
bonds: broken C1–H4; formed C1–C2, N3–H4
reaction energy: 30.1 kcal/mol
barrier: 110.6 kcal/mol